Lowest calculated barriers found (electronic energies, gas phase; reactants and products apart; from a machine-learned potential, ±0.6 kcal/mol)

NCCC/C(N)=N/CO
  C=NC(=N)CCCN.O   barrier 34.0 kcal/mol, energy change 19.5 kcal/mol  (loss of water)
  C=O.N=C(N)CCCN   barrier 45.3 kcal/mol, energy change 18.1 kcal/mol  (loss of formaldehyde)
  N=C(CCCN)/N=C/O.[H][H]   barrier 55.1 kcal/mol, energy change 25.8 kcal/mol  (loss of hydrogen)
  N.OC/N=C1/CCCN1   barrier 57.9 kcal/mol, energy change 1.4 kcal/mol  (loss of ammonia)
  NC1(NCO)CCCN1   barrier 59.5 kcal/mol, energy change -1.3 kcal/mol
  CCCN.N=C=NCO   barrier 103.3 kcal/mol, energy change 24.8 kcal/mol

* * *

C=C(OC)[C@@]1(F)O[C@@H]1O
  C=C(OC)C(O)(F)C=O   barrier 37.5 kcal/mol, energy change -16.1 kcal/mol

* * *

CNC(=N)C=O.NCC1=COO1
  CNC(=N)[C@@H](O)[C@@H]1OO/C1=C\N   barrier 28.2 kcal/mol, energy change -22.5 kcal/mol  (addition)
  C=O.CNC(=N)NCC1=COO1   barrier 79.8 kcal/mol, energy change 5.0 kcal/mol

* * *

C=C=C=C(O)P.CN(C)NC#N
  CN(C)NC1=NCC#CC1(O)P   barrier 28.8 kcal/mol, energy change -1.3 kcal/mol  ([4+2] cycloaddition)

* * *

CCC(=C=S)NN
  CCC#CS.N=N   barrier 36.6 kcal/mol, energy change 28.2 kcal/mol
  CC/C(C=S)=N\N   barrier 47.9 kcal/mol, energy change -21.8 kcal/mol  ([1,3] hydrogen shift)

* * *

CC1(O)C=NN1C=N
  CC(=O)/C=N\N=C\N   barrier 13.6 kcal/mol, energy change -20.4 kcal/mol
  CC(=O)/C=N\N=C/N   barrier 23.2 kcal/mol, energy change -21.3 kcal/mol
  C/C(O)=C/N=N/C=N   barrier 34.4 kcal/mol, energy change -11.5 kcal/mol  (ring opening)